[R]C1=CC1 with bromide: calculated barriers against R (gas phase, no zero-point energy; relative to the pair in contact; lowest routes found)

R = acetyl: CC(=O)C1=CC1.[Br-] → CC([O-])=C=CCBr

| R | barrier (kcal/mol) | reaction energy (kcal/mol) |
|---|---|---|
| fluoro | 32.6 ± 0.4 | 10.2 ± 0.4 |
| 4-chlorophenyl | 34.9 ± 0.8 | 19.9 ± 0.8 |
| benzyl | 40.6 ± 0.8 | 27.6 ± 0.8 |
| 2-thienyl | 33.1 ± 0.6 | 18.6 ± 0.7 |
| carboxy | 25.3 ± 0.5 | 9.1 ± 0.6 |
| methoxymethyl | 35.8 ± 0.5 | 25.0 ± 0.5 |
| cyanomethyl | 35.2 ± 0.5 | 21.5 ± 0.5 |
| carboxymethyl | 37.9 ± 0.6 | 23.4 ± 0.7 |
| cyclobutyl | 38.0 ± 0.6 | 27.3 ± 0.6 |
| oxiranyl | 33.2 ± 0.5 | 21.4 ± 0.5 |
| 4-methylphenyl | 35.9 ± 0.8 | 22.6 ± 0.8 |
| acetyl | 27.7 ± 0.5 | 12.5 ± 0.5 |
| isopropenyl | 36.6 ± 0.5 | 23.9 ± 0.5 |